Computed reactions, easiest found (electronic energies, gas phase; products apart; machine-learned potential, ±0.7 kcal/mol)

Start: C=C1NC=C(C)C1(N)N=N
* Cc1c[nH]c(C)c1N.N#N, activation energy 5 kcal/mol, reaction energy -72 kcal/mol  (loss of nitrogen)
* C=C1NCC(C)=C1N.N#N, activation energy 8 kcal/mol, reaction energy -58 kcal/mol  (loss of nitrogen)
* C=C1N=C[C@]2(C)N(N)[C@]12N, activation energy 35 kcal/mol, reaction energy 11 kcal/mol
* CC1=CN2C[C@H]2[C@@]1(N)N=N, activation energy 70 kcal/mol, reaction energy 15 kcal/mol